Addition, calculated (gas phase, no zero-point energy; relative to separate molecules; closed-shell steps only; machine-learned potential)

(barrier, reaction energy; kcal/mol)
CCc1c[nH]nn1.O=C[SiH2]Cl → CCC1=NNN[C@H]1[Si@@H](Cl)C=O: 46 ± 1, 5 ± 1
CC1=CC(F)S1.OC#CCP → C[C@]1(C(=C=O)CP)C[C@H](F)S1: 16 ± 1, -57 ± 1
C/N=C\CF.C=C1CC(F)C1 → C=N[C@H](CF)[C@@]1(C)C[C@@H](F)C1: 33 ± 1, -31 ± 1
CC(F)(Cl)CO.SC1=COPC1 → C[C@](F)(Cl)CO[C@@]1(S)COPC1: 57 ± 1, -12 ± 1
O=NC[SiH3].SCC1CCC1 → [O-][NH+](C[SiH3])SCC1CCC1: 21 ± 1, 0 ± 1
C/C=C\C=C=O.OB1NCC1Br → CC/C=C\C(=O)[C@H]1NB(O)[C@@H]1Br: 58 ± 1, -28 ± 1
CN1BC1C#N.NC(O)=C=C=S → CN1B([C@](N)(O)C#CS)[C@@H]1C#N: 57 ± 1, 1 ± 1
CC1=CC(O)S1.SN1C=C1 → CC1=C[C@H](O[C@@H]2CN2S)S1: 35 ± 1, -53 ± 1
CC(S)/C=N/O.CC1(S)CC1=O → C[C@H](S)[C@H](NO)S[C@@]1(C)CC1=O: 42 ± 1, -9 ± 1
C/C=C\C=C=O.OB1NCC1Br → C/C=C\CC(=O)OB1NCC1Br: 36 ± 1, -30 ± 1
O/C=N/C(O)Br.O=CC(=O)CO → O=C(CO)[C@H](O)O[C@@H](Br)/N=C/O: 40 ± 1, -16 ± 1
CC(CS)SCl.O=c1ccs[nH]1 → C[C@H](CS[C@]1(O)C=CSN1)SCl: 30 ± 1, 9 ± 1
C#CNOCO.CC(F)CC=O → C[C@H](F)C[C@H](O)C=C=NOCO: 17 ± 1, -33 ± 1
C1=C2CN=C2C1.OC=C=C=CF → O=CC(=C=CF)[C@H]1CC2=NC[C@@H]21: 13 ± 1, -71 ± 1
CCON=C=O.N=C=C=CN=N → CCONC(=O)/C(C#N)=C\N=N: 20 ± 1, -64 ± 1
CCC(=N)CS.NC(=S)/C=C/Cl → CCC(=N)CSC(Cl)CC(N)=S: 51 ± 2, -21 ± 1
CC/C=N/C.CN1SC([O-])=C=[S+]1 → C/N=C/[C@H](C)[C@H]1SN(C)SC1=O: 39 ± 1, -54 ± 1
FC1=NCC=C1.O=C=C/C=C\Cl → O=C=CC[C@H](Cl)[C@@H]1C=CN=C1F: 38 ± 1, -17 ± 1
CC(C)/N=C/F.CC([SiH3])(P)S → CC(C)N[C@H](F)S[C@](C)([SiH3])P: 31 ± 1, -14 ± 1
C1=C2CN=C2C1.OC=C=C=CF → O=CC(=C=CF)C12CCC1=NC2: 10 ± 1, -73 ± 1
CCON=C=O.N=C=C=CN=N → CCO/N=C([O-])/[NH+]=N/C=C=C=N: 15 ± 1, -5 ± 2
C/N=C/B(C)C.C1C[C@H]2NC[C@@H]12 → C/N=C/[B-](C)(C)[C@]12CC[C@H]1[NH2+]C2: 93 ± 1, -8 ± 1
CC(F)(Cl)CO.SC1=COPC1 → C[C@](F)(Cl)[C@H](O)[C@H]1OPC[C@@H]1S: 87 ± 1, -20 ± 1
CN=C=C(O)S.CO/C=C/F → C/N=C(\C(O)=S)C(CF)OC: 19 ± 1, -53 ± 1
CC(=N)CCO.COCNN → COCN(N)C(C)(N)CCO: 42 ± 1, -11 ± 1